Calculated reaction energies (gas phase, no zero-point energy; relative to separate molecules; closed-shell steps only; ±0.8 kcal/mol)

From N=C=NCN.NC(N)OCS
→ N=C(NCN)C(N)(N)OCS: ΔE = -22.6 kcal/mol  (addition)